Computed reactions, easiest found (gas phase, electronic energies; relative to separate molecules; closed-shell steps only; ±0.8 kcal/mol)

From CC1=NOSC1.C[C@@H]1S[C@@H]1O

| product | barrier (kcal/mol) | reaction energy (kcal/mol) |
|---|---|---|
| C[C@@H]1S[C@@H]1O[C@]1(C)CSON1 | 45.8 | -6.8 |